Calculated reactions (gas phase, electronic energies; relative to separate molecules; from a machine-learned potential, ±0.03 eV)

product, barrier (eV)

Reactions of C=COC.CC(C)(C)[SiH2]Cl
COC(Cl)C[SiH2]C(C)(C)C	1.69
CO/C=C\[SiH2]C(C)(C)C.Cl	2.14
C=CCl.CO[SiH2]C(C)(C)C	2.70
C.C=CO[SiH](Cl)C(C)(C)C	2.89
C=CO[SiH2]C(C)(C)C.CCl	3.00
CO[C@@H](C)[Si@H](Cl)C(C)(C)C	3.17  (addition)
C=COC[SiH](Cl)C(C)(C)C.[H][H]	3.49
C=COC[SiH2]Cl.CC(C)C	3.57


Reactions of C=COC.Cl[SiH2]C1CCC1
COCC[SiH](Cl)C1CCC1	1.77  (addition)
C=C.CO[SiH](Cl)C1CCC1	2.20


Reactions of C=COC.Cl[SiH2]Br
COC(Br)C[SiH2]Cl	1.37
COC(Cl)C[SiH2]Br	1.44
C=C.CO[SiH](Cl)Br	2.08
C=COC[SiH2]Br.Cl	3.25


Reactions of C=COC.FC(F)[SiH2]Cl
COCC[SiH](Cl)C(F)F	1.46  (addition)
COC(C[SiH2]Cl)C(F)F	1.68